Computed reactions and their energies (electronic energies, gas phase; reactants and products apart; closed-shell steps only)

From NC/C(S)=C(/O)CS

| product | reaction energy (kJ/mol) |
|---|---|
| NCC(S)C(=O)CS | -22 ± 2 |
| NC[C@@H](S)[C@@]1(O)CS1 | 4 ± 2 |
| C=C(S)/C(O)=C\S.N | 72 ± 2 |
| C=C(O)C(=S)CN.S | 69 ± 2 |
| NCC(=[SH+])C(O)C[S-] | 221 ± 9 |
| C=C(S)C(=O)CS.N | 29 ± 2 |
| NCC(=S)C(=O)CS.[H][H] | 116 ± 2 |
| CS.NCC(S)=C=O | 88 ± 2 |

* * *

From CS[SiH3].N/C(F)=C\N=O

| product | reaction energy (kJ/mol) |
|---|---|
| CS[SiH2]O/N=C\C(N)F | -232 ± 3 |

* * *

From C[C@@H]1C[C@@H](F)CSN1

| product | reaction energy (kJ/mol) |
|---|---|
| CC1CC=CSN1.F | 52 ± 2 |
| C.FC1CC=NSC1 | 60 ± 2 |

* * *

From C/C=C(\N)C(C)(C)F

| product | reaction energy (kJ/mol) |
|---|---|
| CCC(=N)C(C)(C)F | -11 ± 2 |

* * *

From C=C1OCOC(Cl)=C1C

| product | reaction energy (kJ/mol) |
|---|---|
| C=C=C(C)C(=O)Cl.C=O | 110 ± 3 |
| C=C1[C@]2(C)OCO[C@]12Cl | 151 ± 3 |

* * *

From C=C1OCCOC1S

| product | reaction energy (kJ/mol) |
|---|---|
| C[C@@]12OCCO[C@@H]1S2 | -20 ± 2 |
| C=C(C=S)OCCO | 19 ± 2 |
| C/C(=C/S)OCC=O | 5 ± 2 |
| C/C(=C\S)OCC=O | -5 ± 2 |
| C1CO[C@@H]2SC[C@@H]2O1 | -9 ± 2 |
| C=COC(=C)C(O)S | 34 ± 2 |